Computed reactions and their energies (gas phase, no zero-point energy; products apart; from a machine-learned potential, ±3 kJ/mol)

Reactions of C=CC(C)(C(=C)C)N(C)Cl
  C=CC(C)=C(C)C.C=NCl   reaction energy +33 kJ/mol
  C=CC(C)(N=C)C(=C)C.Cl   reaction energy -43 kJ/mol
  C=C(C)[C@]1(C)[C@H](CCl)N1C   reaction energy -80 kJ/mol
  C=C1CCCC1(C)N(C)Cl   reaction energy -79 kJ/mol
  C#CC.C/C=C(/C)N(C)Cl   reaction energy +131 kJ/mol